Calculated reactions, lowest barriers found (electronic energies, gas phase; reactants and products apart; closed-shell steps only; machine-learned potential)

CNCN1BCCNC1=O
- C=NC(=O)N(BC)CNC: barrier 86.7 ± 0.7 kcal/mol, ΔE 30.2 ± 0.7 kcal/mol
- C=[BH-]N(CNC)C(=O)[NH+]=C: barrier 88.6 ± 0.7 kcal/mol, ΔE 75.5 ± 0.7 kcal/mol
- CNCN(BCC=N)C=O: barrier 94.2 ± 0.7 kcal/mol, ΔE 29.5 ± 0.7 kcal/mol
- C=CBN(CNC)C(=N)O: barrier 97.2 ± 0.7 kcal/mol, ΔE 35.3 ± 0.7 kcal/mol

* * *

COC(CS(C)(=O)=O)OC
- COC(C=S(C)(=O)O)OC: barrier 63.0 ± 0.7 kcal/mol, ΔE 47.0 ± 0.7 kcal/mol
- C=S(=O)(O)CC(OC)OC: barrier 64.9 ± 0.7 kcal/mol, ΔE 49.2 ± 0.7 kcal/mol
- COC1CS(C)(=O)(O)CO1: barrier 84.4 ± 0.7 kcal/mol, ΔE 50.5 ± 0.7 kcal/mol
- COC1CS(C)(=O)(OC)O1: barrier 91.7 ± 0.7 kcal/mol, ΔE 45.2 ± 0.7 kcal/mol
- C.COC(=O)CS(C)(=O)=O: barrier 101.1 ± 0.7 kcal/mol, ΔE -17.0 ± 0.7 kcal/mol

* * *

O=C(S)CC1CC1=O
- O=C1CC1CC(O)=S: barrier 32.5 ± 0.6 kcal/mol, ΔE 1.8 ± 0.6 kcal/mol
- O=C1C[C@@H]2C[C@]2(O)S1: barrier 40.4 ± 0.6 kcal/mol, ΔE -22.4 ± 0.6 kcal/mol
- O[C@@]12C[C@@H]1CC(=S)O2: barrier 42.9 ± 0.6 kcal/mol, ΔE -9.9 ± 0.6 kcal/mol
- CC1CC(=O)SC1=O: barrier 44.1 ± 0.6 kcal/mol, ΔE -50.8 ± 0.6 kcal/mol
- CC1CC1=O.O=C=S: barrier 72.1 ± 0.6 kcal/mol, ΔE -7.6 ± 0.6 kcal/mol

* * *

C/N=C(\F)N=N.CC(N)(N)C=O
- CN/C(F)=N\NC(=O)C(C)(N)N: barrier 27.4 ± 2.2 kcal/mol, ΔE -45.5 ± 0.8 kcal/mol
- C=N[C@@](F)(N=N)[C@H](O)C(C)(N)N: barrier 36.8 ± 0.8 kcal/mol, ΔE -13.7 ± 0.9 kcal/mol

* * *

COC(C)(OC)OC(F)(F)F
- C=C(OC)OC.OC(F)(F)F: barrier 29.1 ± 0.8 kcal/mol, ΔE 21.0 ± 0.8 kcal/mol
- CF.COC(C)=O.O=C(F)F: barrier 70.2 ± 0.8 kcal/mol, ΔE 4.8 ± 0.8 kcal/mol
- C=C(OC)OC(F)(F)F.CO: barrier 78.5 ± 0.8 kcal/mol, ΔE 28.0 ± 0.8 kcal/mol
- C.COC(=O)COC(F)(F)F: barrier 100.9 ± 0.8 kcal/mol, ΔE -6.3 ± 0.8 kcal/mol

* * *

CC1=NOC1=N.O/C=C/NS
- CC1=NO[C@@]1(N)[C@H](O)/C=N\S: barrier 23.1 ± 0.8 kcal/mol, ΔE -28.2 ± 0.8 kcal/mol